Easiest reactions found, calculated (gas phase, no zero-point energy; reactants and products apart; closed-shell steps only; machine-learned potential)

{"reactant": "O=C=C(CS)NO", "reactions_kcal_mol": [{"product": "N=C(CS)C(=O)O", "barrier": 28.4, "reaction_energy": -67.2, "error": 0.5, "type": "[1,3] shift of a group"}, {"product": "[O+]#CC(C[S-])NO", "barrier": 44.2, "reaction_energy": 32.7, "error": 2.1, "type": "[1,3] hydrogen shift"}, {"product": "O=C/C(CS)=N/O", "barrier": 54.2, "reaction_energy": -21.6, "error": 0.5, "type": "[1,3] hydrogen shift"}, {"product": "N=O.OC#CCS", "barrier": 60.2, "reaction_energy": 56.1, "error": 0.5}, {"product": "O=C1ONC1CS", "barrier": 63.7, "reaction_energy": -21.5, "error": 0.5}]}

{"reactant": "F.N#CC1CO1", "reactions_kcal_mol": [{"product": "N=C(F)C1CO1", "barrier": 47.5, "reaction_energy": -6.7, "error": 0.4, "type": "addition"}, {"product": "N#CC(O)CF", "barrier": 47.7, "reaction_energy": -24.8, "error": 0.5}, {"product": "N#CC(F)CO", "barrier": 49.2, "reaction_energy": -23.9, "error": 0.5}, {"product": "COC(F)C#N", "barrier": 76.2, "reaction_energy": -17.1, "error": 0.4}, {"product": "F/N=C/C1CO1", "barrier": 89.9, "reaction_energy": 42.0, "error": 0.4, "type": "addition"}]}

{"reactant": "C=C(C(C)N)N(C)N", "reactions_kcal_mol": [{"product": "C/C(C(C)N)=[N+](\\C)[NH-]", "barrier": 65.8, "reaction_energy": 10.8, "error": 0.6}]}

{"reactant": "CC(=O)N[C@H]1O[C@H]1CF", "reactions_kcal_mol": [{"product": "CC(=O)/N=C/C(O)CF", "barrier": 38.6, "reaction_energy": -6.2, "error": 0.6}, {"product": "CC(=N)OC(C=O)CF", "barrier": 41.4, "reaction_energy": -2.4, "error": 0.6}, {"product": "CC(=O)NCC(=O)CF", "barrier": 43.2, "reaction_energy": -22.8, "error": 0.6}, {"product": "CC(=O)OC(C=N)CF", "barrier": 43.9, "reaction_energy": -10.9, "error": 0.6}, {"product": "C/C(O)=N\\[C@H]1O[C@H]1CF", "barrier": 45.3, "reaction_energy": 10.9, "error": 0.6, "type": "[1,3] hydrogen shift"}, {"product": "CC(=O)/N=C\\C(O)CF", "barrier": 55.9, "reaction_energy": -4.3, "error": 0.6}, {"product": "CC(=O)NC(O)/C=C/F", "barrier": 63.6, "reaction_energy": -14.5, "error": 0.6}]}

{"reactant": "CN(CBr)CC1CN1", "reactions_kcal_mol": [{"product": "[CH2-]/[NH+]=C/CN(C)CBr", "barrier": 48.3, "reaction_energy": 21.7, "error": 0.6, "type": "ring opening"}, {"product": "C/N=C/CN(C)CBr", "barrier": 71.0, "reaction_energy": -10.3, "error": 0.6}, {"product": "C[NH+](CBr)C[C-]1CN1", "barrier": 76.5, "reaction_energy": 76.2, "error": 0.6, "type": "[1,3] hydrogen shift"}, {"product": "C=NCC1CN1.CBr", "barrier": 79.3, "reaction_energy": 21.2, "error": 0.6, "type": "loss of bromomethane"}, {"product": "NCC1CN(CBr)C1", "barrier": 93.4, "reaction_energy": -8.5, "error": 2.1}]}

{"reactant": "C=CC1CO1.C=COC", "reactions_kcal_mol": [{"product": "COCCC/C=C1/CO1", "barrier": 44.3, "reaction_energy": -13.2, "error": 0.4, "type": "addition"}, {"product": "COC(C)C/C=C1\\CO1", "barrier": 45.3, "reaction_energy": -15.4, "error": 0.4, "type": "addition"}, {"product": "COC(C)C/C=C1/CO1", "barrier": 47.0, "reaction_energy": -16.1, "error": 0.4, "type": "addition"}, {"product": "COC1CC=COCC1", "barrier": 59.0, "reaction_energy": -44.3, "error": 0.5}]}

{"reactant": "C=C(C)C1CO1.C=CC(=C)C", "reactions_kcal_mol": [{"product": "C=C(C)[C@@H](C)CC(=C)[C@@H]1CO1", "barrier": 36.3, "reaction_energy": -19.4, "error": 0.5, "type": "addition"}, {"product": "C=CC(C)(C)CC(=C)C1CO1", "barrier": 37.7, "reaction_energy": -17.9, "error": 0.4, "type": "addition"}]}

{"reactant": "C=CO.NCC1CO1", "reactions_kcal_mol": [{"product": "C=COC(CN)CO", "barrier": 43.7, "reaction_energy": -26.7, "error": 0.6}, {"product": "NCC(CO)CC=O", "barrier": 43.8, "reaction_energy": -44.7, "error": 0.6}, {"product": "C[C@H](O)NC[C@@H]1CO1", "barrier": 51.2, "reaction_energy": -24.1, "error": 0.6, "type": "addition"}, {"product": "OCCNCC1CO1", "barrier": 58.9, "reaction_energy": -16.1, "error": 0.6, "type": "addition"}]}

{"reactant": "N=C=C(N)/C=N\\[SiH3]", "reactions_kcal_mol": [{"product": "N=C/C(N)=C\\N=[SiH2]", "barrier": 22.6, "reaction_energy": -0.3, "error": 0.5, "type": "[1,5] hydrogen shift"}]}

{"reactant": "O=C(O)C[C@H]1O[C@H]1O", "reactions_kcal_mol": [{"product": "O=CC(O)CC(=O)O", "barrier": 38.6, "reaction_energy": -16.4, "error": 0.3}, {"product": "O=C(O)CC(=O)CO", "barrier": 43.4, "reaction_energy": -18.5, "error": 0.3}, {"product": "OC1(O)C[C@H]2O[C@H]2O1", "barrier": 44.0, "reaction_energy": 10.1, "error": 0.3}, {"product": "O=C(O)/C=C\\C(O)O", "barrier": 51.8, "reaction_energy": -10.6, "error": 0.3}, {"product": "O=C(O)CCC(=O)O", "barrier": 65.7, "reaction_energy": -40.5, "error": 2.0}, {"product": "OC(O)=C[C@H]1O[C@H]1O", "barrier": 77.5, "reaction_energy": 17.8, "error": 0.3, "type": "[1,3] hydrogen shift"}]}

{"reactant": "N=CC(=N)C=S", "reactions_kcal_mol": [{"product": "N=C1C=NC1S", "barrier": 72.4, "reaction_energy": 9.2, "error": 0.4}]}

{"reactant": "CC(=O)[C@H]1O[C@@H]1C#N", "reactions_kcal_mol": [{"product": "CC(=O)C(C#N)C=O", "barrier": 55.2, "reaction_energy": -22.1, "error": 2.1}, {"product": "CC(=O)CC(=O)C#N", "barrier": 57.9, "reaction_energy": -22.5, "error": 2.1}, {"product": "C/C(O)=C/C(=O)C#N", "barrier": 68.0, "reaction_energy": -29.2, "error": 2.1}, {"product": "C=C(O)[C@H]1O[C@@H]1C#N", "barrier": 69.1, "reaction_energy": 8.6, "error": 0.6, "type": "[1,3] hydrogen shift"}]}